Loss of hydrogen bromide: 6 computed examples (gas phase, electronic energies; products apart; closed-shell steps only; ±3 kJ/mol)

barrier, reaction energy in kJ/mol
O=C=NC1=NCNC1(O)Br>>Br.O=C=NC1=NCNC1=O  17  -26
O=C=NC1=NCNC1(O)Br>>Br.O=C=NC1=NCN=C1O  59  20
F[C@@H]1CO[C@@]1(F)Br>>Br.FC1=C(F)OC1  210  153
O=C(Cl)CC(F)(Cl)Br>>Br.O=C(Cl)/C=C(/F)Cl  228  81
CC(C)(N)CCBr>>Br.C=CC(C)(C)N  231  89
C=C[C@@]1(N)CCC[C@@H]1CBr>>Br.C=CC1(N)CCCC1=C  233  83